Isomers, calculated energies in kcal/mol (gas phase, no zero-point energy; best shapes found; from a machine-learned potential)

isomer,energy
O=C1CCC(=O)C1=NO,0.0
O=NC1=C(O)CCC1=O,7.4 ± 2.1
O=NC1C(=O)CCC1=O,18.3 ± 0.6
CCC(=O)C1=NOC1=O,18.3 ± 0.6
C/C=C1/OC(=O)/C1=N/O,20.9 ± 0.6
CCC(=O)C(=C=O)N=O,26.1 ± 0.6
C/C=C(\O)C(=C=O)N=O,36.1 ± 0.6
CC1O/C1=C(/C=O)N=O,58.8 ± 0.6